Isomers by computed energy, kcal/mol (electronic energies, gas phase; best shapes found; machine-learned potential, ±0.6 kcal/mol)

| isomer | energy |
|---|---|
| CC1=CN(C)C(C)N1 | 0.0 |
| C/C=N/C(C)/C=N/C | 5.5 |
| C=CNC(C)/C=N/C | 8.6 |
| C=CN/C(C)=C\NC | 11.5 |
| C/C=[NH+]\[C-](C)/C=N/C | 26.2 |
| CC1=C[NH+](C)C(C)[N-]1 | 28.7 |

---

| isomer | energy |
|---|---|
| C/N=C/[C@H](C)[C@H](C)NC | 0.0 |
| C/N=C/C(NC)C(C)C | 1.4 |
| CN/C=C(/C)C(C)NC | 2.6 |
| CN[C@H]1[C@H](C)[C@H](C)N1C | 8.0 |

---

| isomer | energy |
|---|---|
| CC(=O)/C=C(/F)CF | 0.0 |
| CC(=O)/C=C(\F)CF | 0.1 |
| C/C(O)=C/C(F)=C\F | 7.5 |
| C[C@]1(O)C=C(F)[C@@H]1F | 17.4 |

---

| isomer | energy |
|---|---|
| F[B-](F)(F)[O+]1[C@H]2CCC[C@H]21 | 0.0 |
| F[B-](F)(F)/[O+]=C/C1CCC1 | 5.6 |
| FB(F)OC(F)C1CCC1 | 11.0 |
| C=CC/C=C\[OH+][B-](F)(F)F | 12.1 |